Easiest reactions found, calculated (gas phase, electronic energies; products apart; machine-learned potential, ±0.6 kcal/mol)

**C/C=C(/S)CC(C)=O**
* C[C@@H]1C(=S)C[C@@]1(C)O, ΔE = 10.5 kcal/mol; Ea = 39.6 kcal/mol
* C/C=C1\CC(C)(O)S1, ΔE = 5.7 kcal/mol; Ea = 42.2 kcal/mol
* C=C(C)O.CC=C=S, ΔE = 34.9 kcal/mol; Ea = 45.2 kcal/mol
* C=C[C@@]1(S)C[C@@]1(C)O, ΔE = 23.2 kcal/mol; Ea = 45.6 kcal/mol
* C=C(S)CC.C=C=O, ΔE = 28.7 kcal/mol; Ea = 62.7 kcal/mol  (loss of ketene)
* C=CC(=C)S.CC=O, ΔE = 28.5 kcal/mol; Ea = 65.2 kcal/mol  (loss of acetaldehyde)
* C=C(O)C/C(S)=C\C, ΔE = 12.1 kcal/mol; Ea = 69.8 kcal/mol  ([1,3] hydrogen shift)